Easiest reactions found, calculated (electronic energies, gas phase; relative to the pair in contact; products in contact; closed-shell steps only; ±2 kJ/mol)

Reactions of C=[NH2+].CSCN=C=N
- CSCN(C#[NH+])CN: energy change -21 kJ/mol, Ea = 6 kJ/mol

Reactions of C=[NH2+].CN=C=N
- C=N.CN=C=[NH2+]: energy change 6 kJ/mol, Ea = 9 kJ/mol

Reactions of C[O-].N=C=NCCN
- CO.[NH-]C1=NCCN1: energy change -105 kJ/mol, Ea = 6 kJ/mol
- COCCN=C=[N-].N: energy change -111 kJ/mol, Ea = 324 kJ/mol

Reactions of C[O-].N=C=NCF
- CO.N=[C-]/N=C\F: energy change 11 kJ/mol, Ea = 17 kJ/mol
- CO.F.[CH-]=NC#N: energy change -80 kJ/mol, Ea = 204 kJ/mol

Reactions of C=[O+]C.N=C=NCC(F)F
- C=O.CF.N=C=NC[CH+]F: energy change 137 kJ/mol, Ea = 241 kJ/mol

Reactions of C=[O+]C.N=C=NC[SiH3]
- C=O.C[NH+]=C=NC[SiH3]: energy change -131 kJ/mol, Ea = 25 kJ/mol